Computed activation energies (gas phase, electronic energies; relative to separate molecules; machine-learned potential, ±0.6 kcal/mol)

From CCC(CN)C(F)=S
- C=N.CC/C=C(/F)S: activation energy 39.2 kcal/mol
- C=N.CC/C=C(\F)S: activation energy 40.7 kcal/mol
- CC/C(C[NH3+])=C(/F)[S-]: activation energy 48.5 kcal/mol  ([1,3] hydrogen shift)
- CC/C(CN)=C(/F)S: activation energy 58.2 kcal/mol
- CCC(=C=S)CN.F: activation energy 63.9 kcal/mol  (loss of hydrogen fluoride)
- NC[C@H]1CC[C@@]1(F)S: activation energy 77.3 kcal/mol
- C=N.CCCC(F)=S: activation energy 97.2 kcal/mol

---

From C=NC1=CC1F.CC(O)SCCl
- C[C@H](OC/N=C1\C[C@H]1F)SCCl: activation energy 38.4 kcal/mol  (addition)
- C=N[C@H]1[C@H](F)[C@@H]1O[C@@H](C)SCCl: activation energy 53.2 kcal/mol  (addition)

---

From C/C(=C/Br)ON.C=NC(=S)C=N
- C=NC1=CN[C@](C)(ON)[C@H](Br)S1: activation energy 24.1 kcal/mol  ([4+2] cycloaddition)
- C=NC(=S)[C@H](N)[C@H](Br)C(=C)ON: activation energy 26.2 kcal/mol  (addition)
- C=C(ON)C(Br)N(C)C(=S)C=N: activation energy 39.6 kcal/mol  (addition)